Isomers, calculated energies in kcal/mol (electronic energies, gas phase; best shapes found; machine-learned potential)

CC1CCC(C)(C)C1  0.0
CC1CCCC1(C)C  0.1 ± 0.3
C=CCC(C)(C)CC  17.2 ± 0.3
CC[C@@]1(C)C[C@@H](C)C1  18.4 ± 0.3
CCC(C)(C)C1CC1  23.6 ± 0.3

CN(/C=C/C=O)CF  0.0
C/N=C/C(C=O)CF  6.6 ± 0.6
CN1[C@@H](/C=C\O)[C@H]1F  21.8 ± 0.6
CN(C=C=CO)CF  30.5 ± 0.6
CN(CF)C1C=CO1  31.0 ± 0.6

CBNC(CC)c1cccs1  0.0
C[BH-](C)[NH+]1CC1c1cccs1  42.0 ± 0.8
C[BH-](C)N1CC1C1=[S+]C=CC1  99.3 ± 0.8

CCC1=CC1C(=O)F  0.0
CC=C=C/C=C(\O)F  3.7 ± 0.6
CC=C=C/C=C(/O)F  6.4 ± 0.6
CCC1=CC/1=C(/O)F  37.0 ± 0.6